Loss of hydrogen chloride: 12 computed examples (electronic energies, gas phase; closed-shell steps only; from a machine-learned potential, ±0.03 eV)

barrier in eV
C=NC(N)(Cl)SC=N → C=NC(=N)SC=N.Cl: 0.90
COC(C)(Cl)NC(C)=N → C=C(NC(C)=N)OC.Cl: 0.99
CCSNC(Cl)C#CCl → CCS/N=C/C#CCl.Cl: 1.24
C[C@](F)(C(F)F)[C@](C)(O)Cl → CC(=O)C(C)(F)C(F)F.Cl: 1.61
CC(C)(Cl)C1=CC1F → C=C(C)C1=CC1F.Cl: 2.23
NP/C(O)=C(/Cl)CO → Cl.NPC(=C=O)CO: 2.44
C/C=C/C(=O)CCCl → C=CC(=O)/C=C/C.Cl: 2.61
C/C(Cl)=C(\C)C1(Cl)CC1 → C/C(Cl)=C(\C)C1=CC1.Cl: 2.64
ClCC1CC=COC1 → C=C1CC=COC1.Cl: 2.70
CC(C)(Cl)C1=CNCN1 → CC(C)=C1C=NCN1.Cl: 2.81
NC/C(N)=C(/Cl)CN → Cl.N=C=C(CN)CN: 3.33
NP/C(O)=C(/Cl)CO → Cl.NPC(O)=C=CO: 3.37